Calculated reactions, lowest barriers found (electronic energies, gas phase; relative to separate molecules)

Reactions of CP(C)C1=CC(=O)NC1=O.Nc1ccccc1
  CP(C)[C@H]1C(=O)NC(=O)[C@@H]1[C@H]1C=CC=CC1=N   activation energy 29.2 ± 1.2 kcal/mol   reaction energy 0.7 ± 1.2 kcal/mol  (addition)

* * *

Reactions of B.O=C1C=C(Cl)C(=O)N1
  BC1(Cl)CC(=O)NC1=O   activation energy -2.9 ± 0.6 kcal/mol   reaction energy -33.9 ± 0.6 kcal/mol  (addition)
  B[C@H]1C(=O)N=C(O)[C@@H]1Cl   activation energy 54.6 ± 0.7 kcal/mol   reaction energy -18.9 ± 0.6 kcal/mol

* * *

Reactions of C1=CCC=C1.CS(=O)C1=CC(=O)NC1=O
  CS(=O)C12C(=O)NC(=O)C1C1C=CC2C1   activation energy 5.8 ± 1.1 kcal/mol   reaction energy -35.1 ± 1.1 kcal/mol  ([4+2] cycloaddition)
  C[S+](O)C1=C([O-])NC(=O)C1C1=CCC=C1   activation energy 36.5 ± 1.1 kcal/mol   reaction energy -11.2 ± 1.1 kcal/mol  (addition)
  CS(=O)C1=CC(=O)N(C2C=CCC2)C1=O   activation energy 38.9 ± 1.1 kcal/mol   reaction energy -18.9 ± 1.1 kcal/mol  (addition)

* * *

Reactions of C1=CCC=C1.N#CCC1=CC(=O)NC1=O
  N#CC[C@]12C(=O)NC(=O)[C@H]1[C@@H]1C=C[C@H]2C1   activation energy 12.7 ± 1.1 kcal/mol   reaction energy -32.3 ± 1.1 kcal/mol  ([4+2] cycloaddition)
  N#C/C=C1/C(=O)NC(=O)C1C1CC=CC1   activation energy 30.9 ± 1.1 kcal/mol   reaction energy -22.4 ± 1.1 kcal/mol  (addition)
  N#CCC1=CC(=O)NC1(O)C1C=CC=C1   activation energy 34.0 ± 1.1 kcal/mol   reaction energy -5.0 ± 1.1 kcal/mol  (addition)

* * *

Reactions of C1=CCC=C1.O=C1C=C(Cl)C(=O)N1
  O=C1NC(=O)[C@@]2(Cl)[C@H]3C=C[C@H](C3)[C@@H]12   activation energy 9.5 ± 0.9 kcal/mol   reaction energy -33.4 ± 0.9 kcal/mol  ([4+2] cycloaddition)
  O=C1N[C@]2(C=C1Cl)O[C@@H]1C=C[C@H]2C1   activation energy 28.2 ± 0.9 kcal/mol   reaction energy 0.5 ± 0.9 kcal/mol  ([4+2] cycloaddition)
  O=C1NC(O)(C2C=CC=C2)C=C1Cl   activation energy 32.5 ± 0.9 kcal/mol   reaction energy -4.9 ± 0.9 kcal/mol  (addition)
  O=C1C=C(Cl)C(O)(C2C=CC=C2)N1   activation energy 32.5 ± 0.9 kcal/mol   reaction energy -7.3 ± 0.9 kcal/mol  (addition)
  O=C1C=C(Cl)C(OC2CC=CC2)=N1   activation energy 45.0 ± 0.9 kcal/mol   reaction energy 5.4 ± 0.9 kcal/mol  (addition)
  O=C1NC2=C[C@]1(Cl)[C@@H]1CC=C[C@@H]1O2   activation energy 54.9 ± 0.9 kcal/mol   reaction energy 47.7 ± 0.9 kcal/mol  ([4+2] cycloaddition)
  O=C1NC2=C[C@]1(Cl)[C@@H]1C=CC[C@@H]1O2   activation energy 62.0 ± 0.9 kcal/mol   reaction energy 48.1 ± 0.9 kcal/mol  ([4+2] cycloaddition)

* * *

Reactions of C=[N+]=[N-].O=C1C=C(Br)C(=O)N1
  O=C1NC(=O)[C@]2(Br)N=NC[C@H]12   activation energy 7.6 ± 0.8 kcal/mol   reaction energy -35.6 ± 0.8 kcal/mol  ([3+2] cycloaddition)
  O=C1NC(=O)[C@]2(Br)CN=N[C@H]12   activation energy 9.0 ± 0.8 kcal/mol   reaction energy -34.4 ± 0.8 kcal/mol  ([3+2] cycloaddition)
  O=C1NC2(C=C1Br)CN=NO2   activation energy 19.9 ± 0.8 kcal/mol   reaction energy 2.3 ± 0.8 kcal/mol  ([3+2] cycloaddition)
  O=C1NC2(C=C1Br)N=NCO2   activation energy 26.0 ± 0.8 kcal/mol   reaction energy -10.5 ± 0.8 kcal/mol  ([3+2] cycloaddition)
  [N-]=NCOC1=[NH+]C(=O)C=C1Br   activation energy 39.5 ± 2.2 kcal/mol   reaction energy 29.4 ± 2.1 kcal/mol  (addition)